Computed reactions, easiest found (gas phase, electronic energies; reactants and products apart)

reaction, reaction energy, barrier (kJ/mol)
CO[C@H](N)O[C@H](C)CN=S>>CO[C@@H]1NSNC[C@@H](C)O1,-106 ± 9,161 ± 9
CO[C@H](N)O[C@H](C)CN=S>>CC(O)CN=S.COC=N,41 ± 9,195 ± 9
CO[C@H](N)O[C@H](C)CN=S>>C/C=C\N=S.COC(N)O,40 ± 9,228 ± 9
CO[C@H](N)O[C@H](C)CN=S>>CC(CN=S)OC=N.CO,61 ± 9,231 ± 9
CO[C@H](N)O[C@H](C)CN=S>>CO[C@H](N)O[C@H](C)/C=N/S,-69 ± 9,233 ± 9
CO[C@H](N)O[C@H](C)CN=S>>C=CCN=S.COC(N)O,79 ± 9,306 ± 9
CO[C@H](N)O[C@H](C)CN=S>>COC(C)CN=S.NC=O,4 ± 9,339 ± 9
C=CSCS.O=C1CN=CN1>>CC(Oc1cnc[nH]1)SCS,-37 ± 3,129 ± 3
C=CSCS.O=C1CN=CN1>>O=C1C=NC(CCSCS)N1,-92 ± 3,150 ± 3
C=CSCS.O=C1CN=CN1>>SCSCCOC1=NC=NC1,-15 ± 3,172 ± 3
C=CSCS.O=C1CN=CN1>>SCSCCOc1cnc[nH]1,-26 ± 3,172 ± 3
C=CSCS.O=C1CN=CN1>>CC(SCS)N1C=NC(=O)C1,-71 ± 3,180 ± 3
CC/C([SiH3])=C\C(F)=C=N>>C/C=C([SiH3])\C=C(\F)C=N,-73 ± 3,113 ± 3
CC/C([SiH3])=C\C(F)=C=N>>CCC([SiH3])/C=C(/F)C#N,-118 ± 3,155 ± 3
CC/C([SiH3])=C\C(F)=C=N>>C=C([SiH3])/C=C(/F)C(C)=N,-69 ± 3,239 ± 3
CC/C([SiH3])=C\C(F)=C=N>>CC/C([SiH3])=C\C1(F)C=N1,27 ± 3,254 ± 3